Addition: 10 computed examples (gas phase, electronic energies; relative to separate molecules; closed-shell steps only; machine-learned potential)

(barrier, reaction energy; kJ/mol)
C=CN(C)C.O/C=C\[SiH3] → C[C@@H]([C@@H]([SiH3])C=O)N(C)C: 61 ± 3, -115 ± 3
Br.O/C=C/c1ccccc1 → OC(Br)Cc1ccccc1: 93 ± 3, -83 ± 3
C=C(Br)CSP.C=CC1=NC1C → C=C[C@@]1(C/C(Br)=C/SP)N[C@H]1C: 116 ± 4, -120 ± 4
C#CC/C=C/O.F → C#CCCC(O)F: 158 ± 2, -88 ± 2
C#N.O=C(O)/C=C/O → N#CC(O)C=C(O)O: 160 ± 2, 14 ± 2
BC.O/C=C\Cc1ccccc1 → CBC1C=CCC=C1C/C=C\O: 166 ± 4, -6 ± 4
C#[N+][O-].CC#C/C=C/O → C=[N+]([O-])C(C)=C=C=CO: 199 ± 3, -29 ± 3
CCB(N)CO.N#CC(=N)CN → CCB(N)COC(=N)C(=N)CN: 215 ± 4, -53 ± 4
CC(=O)/C=C/O.FB(F)F → CC(=[OH+])/C(=C/O)[B-](F)(F)F: 258 ± 3, 45 ± 3
CC(C)/C=C/O.CO → CC(C)CC(O)CO: 260 ± 8, -112 ± 1